Calculated reaction energies (electronic energies, gas phase)

Reactions of C=CC(=C=O)[SiH](C)C
1. C[SiH](C)C1=CCC1=O; energy change +8.1 ± 0.6 kcal/mol  (ring closure (ring of 4))
2. C=CC(C=O)=[Si](C)C; energy change +20.9 ± 0.6 kcal/mol  ([1,3] hydrogen shift)
3. C=C/C(=[SiH]\C)C(C)=O; energy change +27.0 ± 0.6 kcal/mol  ([1,3] shift of a group)
4. C/C=C(/C#[O+])[Si-](C)C; energy change +47.5 ± 2.1 kcal/mol  ([1,4] hydrogen shift)

Reactions of C=C1CC(S)(C/C=C\C)C1
1. C=C(C)CC(=S)C/C=C\C; energy change -8.7 ± 0.7 kcal/mol